Calculated relative energies of isomers, kJ/mol (gas phase, no zero-point energy; best shapes found; from a machine-learned potential, ±1.5 kJ/mol)

CC1=CCCOC=C1C < C=C/C=C(/C)C(C)C=O < C=C(C)/C(C)=C\CC=O < CC1=C(C)COCC=C1 < C/C(C=O)=C(\C)C1CC1 < C[C@@H]1[C@H]2OCC=C[C@@]12C < CC1=C(C)[C@@H]2OCC[C@@H]12
0, 7, 14, 22, 35, 55, 195